Calculated reaction path (gas phase, no zero-point energy; ±2 kJ/mol)

CSC(=O)CCl.[Br-] → CSC(=O)CBr.[Cl-] (substitution at carbon)

12
reactant, positions in Å
C 1.42 0.86 0.74
C 0.22 0.47 -0.09
O -0.06 0.99 -1.14
S -0.79 -0.77 0.67
C -2.05 -0.87 -0.59
Cl 0.95 2.32 1.71
H 2.24 1.14 0.09
H 1.73 0.08 1.42
H -1.62 -1.25 -1.51
H -2.48 0.12 -0.78
H -2.82 -1.55 -0.23
Br 2.84 -1.71 -0.55

12
transition state, 54 kJ/mol above the reactant
C 1.62 0.51 0.55
C 0.34 0.29 -0.17
O 0.06 0.78 -1.24
S -0.78 -0.81 0.68
C -2.10 -0.78 -0.54
Cl 0.70 2.31 1.70
H 2.33 1.19 0.11
H 1.80 0.06 1.50
H -1.73 -1.15 -1.49
H -2.47 0.23 -0.66
H -2.89 -1.43 -0.16
Br 2.71 -1.34 -0.52

12
product, 23 kJ/mol relative to the reactant
C 1.79 0.19 0.35
C 0.42 0.11 -0.29
O 0.16 0.59 -1.36
S -0.73 -0.88 0.63
C -2.14 -0.65 -0.45
Cl 0.44 2.42 1.75
H 2.27 1.12 0.10
H 1.77 0.03 1.42
H -1.91 -1.00 -1.46
H -2.40 0.40 -0.48
H -2.96 -1.23 -0.03
Br 2.89 -1.26 -0.43

Changing bonds at start, saddle and product (Å; atoms numbered as listed): C1-Cl6 1.81, 2.32, 2.96; C1-Br12 3.21, 2.40, 1.98